[1,3] hydrogen shift, calculated barrier and reaction energy (gas phase, electronic energies; closed-shell steps only; machine-learned potential)

(barrier, reaction energy; kJ/mol)
CC(C=S)C(=O)S>>CC(C=S)C(O)=S  139 ± 2  9 ± 2
C[C@H](F)[C@@](C)(O)[C@]1(N)[BH2-][NH2+]1>>C[C@H](F)[C@@](C)(O)[C@]1([NH3+])[BH2-]N1  178 ± 3  120 ± 3
NC(=O)C(F)(Cl)CC[SiH3]>>N=C(O)C(F)(Cl)CC[SiH3]  205 ± 3  54 ± 3
C/C=C(/N)SCN>>CCC(=N)SCN  263 ± 2  -22 ± 2
CNB(C)CO>>C=[NH+][BH-](C)CO  267 ± 2  145 ± 2
C=C(N)C(=O)C(O)C(=N)CS>>CC(=N)C(=O)C(O)C(=N)CS  284 ± 3  -5 ± 3
CC/C=C1/NC=C1Cl>>CCCC1=NC=C1Cl  291 ± 2  88 ± 2
CCC(=O)C(F)Cl>>CC/C(O)=C(\F)Cl  297 ± 2  49 ± 2
C[C@]12COC(=N)[C@H]1S2>>CC12COC(N)=C1S2  302 ± 2  158 ± 2
C/C=C/C=C\C=O>>C/C=C/C=C=CO  303 ± 1  101 ± 1